Lowest calculated barriers found (electronic energies, gas phase; reactants and products apart; closed-shell steps only; machine-learned potential)

reaction, barrier, reaction energy (kcal/mol)
OCN1C=C1CP >> OC/N=C/C1CP1  15.5 ± 0.6  -57.7 ± 0.5
OCN1C=C1CP >> C=O.PCC1=NC1  18.8 ± 0.6  -15.1 ± 0.5
OCN1C=C1CP >> C=O.PCC1C=N1  24.8 ± 0.5  -10.2 ± 0.5
C=CSC#CC.O=C1N=CC1=S >> C=C=C(SC=C)C1NC(=O)C1=S  22.1 ± 0.8  -32.9 ± 0.8
C=CSC#CC.O=C1N=CC1=S >> C=C=C(SC=C)C1(O)N=CC1=S  30.7 ± 0.9  -11.2 ± 0.8
N/C=C(/Cl)C(=C=O)CCl >> NC1C(=O)C(CCl)=C1Cl  35.9 ± 0.6  2.3 ± 0.6
N/C=C(/Cl)C(=C=O)CCl >> C=C(C(=O)Cl)/C(Cl)=C\N  36.4 ± 0.6  -8.8 ± 0.6
N/C=C(/Cl)C(=C=O)CCl >> N=C/C(Cl)=C(\C=O)CCl  36.4 ± 0.6  0.1 ± 0.6
N/C=C(/Cl)C(=C=O)CCl >> NC=C=C(CCl)C(=O)Cl  41.1 ± 0.6  3.9 ± 0.6
N/C=C(/Cl)C(=C=O)CCl >> N=C[C@@]1(Cl)C(=O)[C@@H]1CCl  49.4 ± 0.6  22.9 ± 0.6
C#C/C(Cl)=C\C.CN=C=CON >> C#C[C@]1(Cl)[C@H](C)/C(=N/C)[C@@H]1ON  21.1 ± 0.9  -36.2 ± 0.8
C=C(Br)CSP.N=CSCN >> NCSC(N)C/C(Br)=C\SP  36.3 ± 0.8  -15.6 ± 0.8
CC(F)(S)C(=S)CN >> C[C@@]1(F)S[C@]1(S)CN  33.1 ± 0.6  -0.2 ± 0.6
CC(F)(S)C(=S)CN >> CC(=S)C(=S)CN.F  45.2 ± 0.6  9.5 ± 0.6
CC(F)(S)C(=S)CN >> C=C(S)C(=S)CN.F  56.1 ± 0.6  10.7 ± 0.6
CC(F)(S)C(=S)CN >> CC(F)(S)/C(S)=C\N  58.9 ± 0.6  -3.7 ± 0.6
CC(C)=C1C[C@@H]2CO[C@H]1C2 >> C=C(C)C1=CCC(CO)C1  65.8 ± 0.4  0.7 ± 0.4
C=C(O)C(=S)Cl.NC1=CPCC1 >> C=C(O)[C@@]1(Cl)S[C@]2(N)CCP[C@@H]21  13.2 ± 0.8  -14.6 ± 0.9
C=C(O)C(=S)Cl.NC1=CPCC1 >> C[C@@](O)(C(=S)Cl)[C@H]1PCCC1=N  31.6 ± 0.8  -19.5 ± 0.8
C=C(O)C(=S)Cl.NC1=CPCC1 >> C=C(O[C@@H]1PCC[C@H]1N)C(=S)Cl  65.9 ± 0.9  -0.8 ± 0.9